Easiest reactions found, calculated (gas phase, no zero-point energy; reactants and products apart; ±0.8 kcal/mol)

**C=C(C)PCC.CNC(O)C=S**

| product | barrier (kcal/mol) | reaction energy (kcal/mol) |
|---|---|---|
| CCPC(C)CS/C=C(\O)NC | 23.0 | -31.3 |
| CCPC(C)(C)OC(C=S)NC | 53.6 | -12.0 |

**CS/C(Cl)=C\O.C[C@@]1(O)N[C@@H]1F**

| product | barrier (kcal/mol) | reaction energy (kcal/mol) |
|---|---|---|
| CS[C@@H](Cl)[C@@H](O)O[C@]1(C)N[C@@H]1F | 46.9 | -13.2 |
| CS[C@]1(Cl)[C@H](O)N[C@@](C)(O)[C@H]1F | 59.5 | -46.2 |

**CN/C=C(\Cl)C=S**

| product | barrier (kcal/mol) | reaction energy (kcal/mol) |
|---|---|---|
| CNC1SC=C1Cl | 19.0 | 11.9 |
| C/N=C/C(Cl)=C/S | 68.0 | 4.5 |
| CNC=C=C=S.Cl | 82.9 | 26.5 |